Computed reactions, easiest found (electronic energies, gas phase; reactants and products apart; machine-learned potential)

Start: C=C(C=O)C1=NC=CC1
* C=C(C=O)C1=CCC=N1, Ea = 27.9 ± 0.6 kcal/mol, energy change -1.1 ± 0.6 kcal/mol
* C=C(C=O)C1C=CC=N1, Ea = 31.9 ± 0.6 kcal/mol, energy change 2.3 ± 0.6 kcal/mol
* C=C=C1CC=CN1.[C-]#[O+], Ea = 51.8 ± 0.8 kcal/mol, energy change 26.8 ± 0.6 kcal/mol
* C/C(C=O)=C1\C=CC=N1, Ea = 59.2 ± 0.7 kcal/mol, energy change -6.0 ± 0.6 kcal/mol
* O=CC1=C2CC(C=N2)C1, Ea = 78.2 ± 0.7 kcal/mol, energy change 61.0 ± 0.6 kcal/mol

---

Start: C1OOO1.NC[Si]1(N)CN1
* NC[Si]1(N)NCOOCO1, Ea = 1.2 ± 0.7 kcal/mol, energy change -161.1 ± 0.7 kcal/mol
* C=O.NC[Si]1(N)NCOO1, Ea = 9.0 ± 0.7 kcal/mol, energy change -133.1 ± 0.7 kcal/mol
* NC[Si](N)(CN)OOC=O, Ea = 9.8 ± 2.1 kcal/mol, energy change -142.1 ± 0.8 kcal/mol